CC(=O)N[Si](C)(C)C with 5 partners: lowest computed barriers found (electronic energies, gas phase; reactants and products apart; closed-shell steps only; from a machine-learned potential, ±0.8 kcal/mol)

| partner | products | barrier (kcal/mol) | reaction energy (kcal/mol) |
|---|---|---|---|
| phosphine | CC(O)(P)N[Si](C)(C)C | 47.3 | +9.5 |
| hydroxylamine | CC(=O)NO.C[Si](C)(C)N | 42.1 | +2.9 |
| formonitrile oxide | CC1(N[Si](C)(C)C)OC=NO1 | 21.9 | -22.6 |
| methyl vinyl ether | COC(C)O/C(C)=N/[Si](C)(C)C | 41.6 | -4.2 |
| formaldehyde oxide | CC1(N[Si](C)(C)C)OCOO1 | -2.0 | -38.4 |